Easiest reactions found, calculated (gas phase, electronic energies; reactants and products apart; from a machine-learned potential)

Start: CPC1C=C1C.S=C1NCSN1
* CP[C@@H]1C[C@@]1(C)SC1=NCSN1, barrier 14.9 ± 0.8 kcal/mol; energy change -39.7 ± 0.8 kcal/mol

Start: Br.O=C=CC[N+](=O)[O-]
* C=CC(=O)Br.O=NO, barrier 13.1 ± 0.6 kcal/mol; energy change -12.3 ± 0.6 kcal/mol
* O=C=CCBr.O=NO, barrier 29.8 ± 0.7 kcal/mol; energy change -2.8 ± 0.6 kcal/mol
* O=[N+]([O-])C/C=C(/O)Br, barrier 35.7 ± 0.6 kcal/mol; energy change -10.6 ± 0.6 kcal/mol
* O=C=CCN=O.OBr, barrier 44.5 ± 2.1 kcal/mol; energy change +27.7 ± 0.7 kcal/mol

Start: O=CC(=O)C(=O)CCl
* O=C=C(O)CCl.[C-]#[O+], barrier 45.9 ± 0.6 kcal/mol; energy change +11.1 ± 0.6 kcal/mol
* O=C1/C(=C/Cl)OC1O, barrier 57.6 ± 0.6 kcal/mol; energy change +12.6 ± 0.6 kcal/mol
* O=C([C]O)CCl.[C-]#[O+], barrier 59.1 ± 0.6 kcal/mol; energy change +47.2 ± 0.6 kcal/mol
* O=CC1(O)O/C1=C/Cl, barrier 62.2 ± 0.6 kcal/mol; energy change +28.3 ± 0.6 kcal/mol
* O=CC(=O)/C(O)=C\Cl, barrier 69.8 ± 0.6 kcal/mol; energy change +4.3 ± 0.6 kcal/mol
* O=C[C@]12O[C@@]1(CCl)O2, barrier 76.0 ± 0.6 kcal/mol; energy change +74.3 ± 0.6 kcal/mol
* O=CC(=O)/C(O)=C/Cl, barrier 76.2 ± 0.6 kcal/mol; energy change -3.0 ± 0.6 kcal/mol